Calculated reactions, lowest barriers found (gas phase, electronic energies; products apart; ±3 kJ/mol)

C=C[C@@H]1[C@@H]([C@@H](O)F)CN[C@H]1F
1. C=C[C@H]1C=NC[C@@H]1[C@@H](O)F.F; barrier 157 kJ/mol   energy change +49 kJ/mol  (loss of hydrogen fluoride)
2. C=C[C@H]1[C@H](F)NC[C@@H]1C=O.F; barrier 195 kJ/mol   energy change +49 kJ/mol  (loss of hydrogen fluoride)
3. C=CC[C@H](C/N=C\F)[C@@H](O)F; barrier 431 kJ/mol   energy change +43 kJ/mol